Lowest calculated barriers found (gas phase, no zero-point energy; products apart; closed-shell steps only; ±2 kJ/mol)

CCC(C)(CC)N(C)C=S

| product | barrier (kJ/mol) | reaction energy (kJ/mol) |
|---|---|---|
| C/N=C\S.C=C(CC)CC | 239 | 125 |
| C=NC(C)(CC)CC.[CH]S | 412 | 358 |

C#CC/C(C)=N/CC

| product | barrier (kJ/mol) | reaction energy (kJ/mol) |
|---|---|---|
| C=C1CC1(C)/N=C/C | 223 | 13 |
| C#C/C=C(\C)NCC | 236 | -16 |
| C=C=C.C=C=NCC | 295 | 134 |

CO[SiH]1CCCO1

| product | barrier (kJ/mol) | reaction energy (kJ/mol) |
|---|---|---|
| C1CO[SiH2]C1.C=O | 309 | 225 |
| CO[SiH2]CCC=O | 320 | 163 |
| C=CC[SiH](O)OC | 334 | 11 |
| CCC[Si](=O)OC | 351 | 33 |
| C.O=[Si]1CCCO1 | 355 | 57 |